Calculated reactions, lowest barriers found (gas phase, electronic energies; reactants and products apart; from a machine-learned potential)

From C[C@@H]1BC=C[C@H]1C
* B/C=C\C(C)=C\C, activation energy 213 ± 2 kJ/mol, energy change +102 ± 2 kJ/mol
* CB1C=CC(C)C1, activation energy 217 ± 2 kJ/mol, energy change -53 ± 2 kJ/mol

---

From C=CN(C)COCCl
* CN1COCCC1Cl, activation energy 223 ± 2 kJ/mol, energy change -81 ± 2 kJ/mol
* C/N=C\CCCl.C=O, activation energy 372 ± 2 kJ/mol, energy change +55 ± 2 kJ/mol

---

From C=CC1C=NC(=O)C(=C=S)S1
* O=C1/N=C\C=C/CC(=S)C1=S, activation energy 136 ± 3 kJ/mol, energy change -1 ± 3 kJ/mol
* C=C/C=C\N=C(\[O-])C(=S)C#[S+], activation energy 154 ± 9 kJ/mol, energy change +142 ± 9 kJ/mol
* O=C1/N=C\C=C\CC(=S)C1=S, activation energy 192 ± 3 kJ/mol, energy change +60 ± 3 kJ/mol
* S=C=C1SC12N=CC=CCO2, activation energy 226 ± 4 kJ/mol, energy change +132 ± 3 kJ/mol
* S=C1C[C@@H]2OC3=C1S[C@H]2C=N3, activation energy 260 ± 3 kJ/mol, energy change +170 ± 3 kJ/mol
* S=C1C2=C3N=C[C@@H](S2)[C@@H]1CO3, activation energy 263 ± 3 kJ/mol, energy change +162 ± 3 kJ/mol
* C=C1C(=S)C2=C(O)N=CC1S2, activation energy 356 ± 3 kJ/mol, energy change +98 ± 3 kJ/mol

---

From BN/C(C)=C\C.C=CC(Br)=C=S
* C/C1=[NH+]\[BH2-]S[C]/C(Br)=C\CC1C, activation energy 73 ± 4 kJ/mol, energy change +11 ± 4 kJ/mol

---

From O=C=C1NB1CF
* [O+]#CC1N=[B-]1CF, activation energy 182 ± 2 kJ/mol, energy change -3 ± 2 kJ/mol
* [NH+]#C[B-](=C=O)CF, activation energy 194 ± 2 kJ/mol, energy change -79 ± 2 kJ/mol
* C=[B-](F)[NH+]=C=C=O, activation energy 228 ± 9 kJ/mol, energy change -131 ± 9 kJ/mol
* O=C=C=NBCF, activation energy 235 ± 2 kJ/mol, energy change -1 ± 2 kJ/mol
* O=C=C1[NH2+]/[B-]1=C/F, activation energy 274 ± 2 kJ/mol, energy change +107 ± 2 kJ/mol
* C=[B-]1[NH+]=C1C(=O)F, activation energy 293 ± 2 kJ/mol, energy change +87 ± 9 kJ/mol

---

From O=C(Cl)OC1C=C1
* ClC1C=C1.O=C=O, activation energy 101 ± 2 kJ/mol, energy change -63 ± 2 kJ/mol

---

From CC(C)SC#CC=N
* C=CC.N=CC=C=S, activation energy 167 ± 2 kJ/mol, energy change +50 ± 2 kJ/mol
* CC(C)NC=C=C=S, activation energy 250 ± 3 kJ/mol, energy change -37 ± 2 kJ/mol
* CC(C)C(=C=S)C=N, activation energy 254 ± 2 kJ/mol, energy change -70 ± 2 kJ/mol

---

From C=C1CP1C.CC/N=C/NP
* C/C=N/[C@@H](NP)[C@@]1(C)CP1C, activation energy 143 ± 3 kJ/mol, energy change -112 ± 3 kJ/mol
* CCN(/C=N\P)CC1CP1C, activation energy 185 ± 3 kJ/mol, energy change -95 ± 3 kJ/mol
* C[C@@H](C[C@H]1CP1C)/N=C/NP, activation energy 329 ± 3 kJ/mol, energy change -146 ± 3 kJ/mol

---

From C#CC(=O)O/C(N)=C\C
* CC(C=C=C=O)C(N)=O, activation energy 112 ± 3 kJ/mol, energy change -79 ± 3 kJ/mol
* C#CC(=O)O.CC=C=N, activation energy 139 ± 3 kJ/mol, energy change +88 ± 3 kJ/mol
* C#CC=O.C=CC(N)=O, activation energy 229 ± 3 kJ/mol, energy change +46 ± 3 kJ/mol
* C#C[C@@]1(O)OC(=N)[C@H]1C, activation energy 249 ± 3 kJ/mol, energy change +23 ± 3 kJ/mol

---

From CN1OC(=N)C(=O)C1F
* C/N=C\F.N=C=O.[C-]#[O+], activation energy 125 ± 3 kJ/mol, energy change -141 ± 3 kJ/mol
* CNC1(F)OC(=N)C1=O, activation energy 285 ± 3 kJ/mol, energy change -102 ± 3 kJ/mol
* C=NOC(=N)/C(O)=C\F, activation energy 287 ± 3 kJ/mol, energy change +45 ± 3 kJ/mol
* CN(O)C(F)C(=O)C#N, activation energy 289 ± 3 kJ/mol, energy change +21 ± 3 kJ/mol

---

From O=C1OOS1
* O=C1OS1=O, activation energy 64 ± 9 kJ/mol, energy change -182 ± 2 kJ/mol
* O=[S+]C(=O)[O-], activation energy 64 ± 9 kJ/mol, energy change -28 ± 9 kJ/mol
* O=[O+]C(=O)[S-], activation energy 157 ± 9 kJ/mol, energy change +148 ± 9 kJ/mol
* O1OC12OS2, activation energy 333 ± 2 kJ/mol, energy change +157 ± 2 kJ/mol

---

From C=CC(O)=C=NO
* O/N=C1\CC=C1O, activation energy 117 ± 2 kJ/mol, energy change -64 ± 2 kJ/mol